Computed reactions and their energies (electronic energies, gas phase; products apart; machine-learned potential, ±0.6 kcal/mol)

product, reaction energy (kcal/mol)

Reactions of CCN=C=CCOC
C=C.COCCC#N	-4.4
C=C/C=N/CC.C=O	+2.3
CCNC#CCOC	+14.4
Reactions of C=C1C[C@@H]2[C@@H](C)[C@]12N
C=C=C(N)C(C)C=C	+0.2
C[C@H]1C(=N)[C@]2(C)C[C@H]12	-10.0
C=C1CC(CC)C1=N	-13.9
Reactions of C=C(CO)/C(C)=C(\C)F
CC1=C(CO)CC1(C)F	+2.8
C=C=C(C)C(C)F.C=O	+32.7
C=C1[C@@H](O)[C@]1(C)[C@H](C)F	+19.5
C/C(F)=C(/C)C1(C)CO1	+8.0
C=C=C(C)C(=C)CO.F	+25.0
C=C1CO[C@@]1(C)[C@@H](C)F	+8.9